Calculated reaction path (gas phase, electronic energies; ±0.7 kcal/mol)

C[C@H]1[C@H](C)[C@H](O)S[C@H]1C → C[C@H]([C@H](C)S)[C@H](C)C=O

Reactant (Å):
C 0.59 1.75 1.66
C 1.10 1.06 0.40
S 0.59 2.01 -1.09
C -0.52 0.73 -1.72
O 0.05 0.02 -2.81
C -0.79 -0.20 -0.53
C -1.43 -1.51 -0.96
C 0.56 -0.36 0.17
C 0.50 -1.19 1.44
H -0.49 1.76 1.69
H 0.94 2.79 1.68
H 0.97 1.25 2.55
H 2.19 1.05 0.41
H -1.44 1.20 -2.07
H 0.92 0.38 -2.95
H -1.47 0.33 0.14
H -1.67 -2.12 -0.09
H -2.35 -1.34 -1.52
H -0.75 -2.07 -1.61
H 1.23 -0.85 -0.54
H 0.25 -2.23 1.21
H -0.26 -0.81 2.13
H 1.46 -1.19 1.96

Transition state (Å), 47.1 kcal/mol above it:
C 0.63 1.75 1.55
C 1.15 1.02 0.31
S 0.76 2.03 -1.16
C -0.72 0.57 -1.81
O 0.05 0.11 -2.76
C -0.84 -0.22 -0.52
C -1.50 -1.55 -0.85
C 0.55 -0.38 0.09
C 0.57 -1.22 1.35
H -0.45 1.85 1.52
H 1.06 2.75 1.61
H 0.90 1.21 2.45
H 2.23 0.95 0.37
H -1.60 1.15 -2.09
H 0.99 0.94 -2.24
H -1.48 0.34 0.17
H -1.70 -2.13 0.05
H -2.46 -1.40 -1.36
H -0.86 -2.14 -1.51
H 1.17 -0.87 -0.67
H 0.34 -2.26 1.13
H -0.16 -0.87 2.08
H 1.55 -1.20 1.82

Product (Å), at 13.5 kcal/mol:
C 0.54 1.70 1.55
C 1.16 1.07 0.31
S 1.01 2.32 -1.01
C -0.93 0.20 -2.04
O -0.22 -0.30 -2.88
C -0.88 -0.20 -0.58
C -1.65 -1.53 -0.50
C 0.57 -0.30 -0.07
C 0.74 -1.27 1.10
H -0.52 1.90 1.41
H 1.03 2.65 1.78
H 0.65 1.05 2.42
H 2.22 0.93 0.50
H -1.71 0.92 -2.32
H 1.58 1.60 -1.98
H -1.42 0.55 -0.00
H -1.78 -1.85 0.53
H -2.64 -1.42 -0.94
H -1.12 -2.30 -1.05
H 1.17 -0.69 -0.90
H 0.57 -2.30 0.79
H 0.05 -1.05 1.91
H 1.76 -1.21 1.50

Changing bonds at start, saddle and product (Å; atoms numbered as listed): S3-C4 1.81, 2.18, 3.05; O5-H15 0.96, 1.36, 2.77; S3-H15 2.50, 1.55, 1.34


C=C(N)CCCCC(N)=O → C=C(N)CCCCC(=N)O ([1,3] hydrogen shift)

Reactant (Å):
C -1.19 2.56 1.96
C 0.01 2.21 1.48
N 1.14 3.02 1.60
C 0.30 0.89 0.82
C -0.88 -0.07 0.71
C -0.50 -1.42 0.10
C -0.02 -1.32 -1.34
C 0.08 -2.69 -1.99
N 1.14 -2.86 -2.82
O -0.73 -3.57 -1.79
H -1.33 3.53 2.42
H -2.03 1.89 1.92
H 1.78 2.94 0.83
H 0.94 3.98 1.80
H 1.11 0.41 1.37
H 0.70 1.10 -0.18
H -1.67 0.39 0.11
H -1.29 -0.24 1.71
H -1.37 -2.08 0.12
H 0.27 -1.90 0.71
H -0.75 -0.76 -1.93
H 0.93 -0.80 -1.41
H 1.80 -2.13 -3.00
H 1.22 -3.73 -3.32

Transition state (Å), 45.5 kcal/mol above it:
C -1.33 2.50 1.89
C -0.08 2.21 1.50
N 0.99 3.09 1.69
C 0.34 0.90 0.90
C -0.76 -0.14 0.75
C -0.30 -1.43 0.08
C 0.15 -1.22 -1.36
C 0.23 -2.50 -2.12
N 1.13 -2.90 -2.98
O -0.66 -3.43 -2.04
H -1.57 3.46 2.32
H -2.12 1.77 1.82
H 1.68 3.05 0.96
H 0.71 4.04 1.86
H 1.15 0.49 1.51
H 0.78 1.12 -0.08
H -1.59 0.28 0.17
H -1.17 -0.37 1.74
H -1.12 -2.15 0.08
H 0.51 -1.88 0.66
H -0.59 -0.60 -1.88
H 1.11 -0.71 -1.42
H 1.94 -2.38 -3.25
H 0.23 -3.86 -2.92

Product (Å), at 11.0 kcal/mol:
C -1.20 2.50 1.95
C 0.02 2.19 1.49
N 1.13 3.03 1.67
C 0.36 0.91 0.79
C -0.77 -0.10 0.67
C -0.34 -1.40 -0.01
C -0.02 -1.22 -1.50
C 0.32 -2.52 -2.16
N 1.41 -2.90 -2.68
O -0.73 -3.38 -2.14
H -1.39 3.45 2.44
H -2.02 1.81 1.87
H 1.79 3.00 0.91
H 0.89 3.98 1.92
H 1.19 0.45 1.33
H 0.75 1.16 -0.20
H -1.60 0.34 0.11
H -1.15 -0.33 1.66
H -1.14 -2.13 0.08
H 0.53 -1.81 0.50
H -0.89 -0.80 -2.00
H 0.82 -0.54 -1.64
H 2.11 -2.16 -2.62
H -0.42 -4.18 -2.57

Bond lengths, start to saddle to product (Å; atoms in order): N9-H24 1.00, 1.32, 2.24; O10-H24 2.49, 1.32, 0.96


O=CC(=O)Cc1ccccc1.[Cl-] → [O-]/C(=C\c1ccccc1)C(O)Cl (addition)

Reactant (Å):
C 0.56 -0.49 1.08
C 0.39 -1.91 0.60
O 0.46 -2.25 -0.56
C 0.34 -2.98 1.67
O 0.94 -2.85 2.72
C 0.25 0.53 0.03
C 1.23 1.42 -0.43
C 0.93 2.38 -1.40
C -0.36 2.45 -1.91
C -1.34 1.57 -1.46
C -1.04 0.62 -0.50
Cl -2.23 -2.07 1.61
H 1.60 -0.39 1.42
H -0.08 -0.37 1.95
H -0.13 -3.92 1.35
H 2.23 1.35 -0.03
H 1.69 3.05 -1.74
H -0.60 3.20 -2.67
H -2.34 1.63 -1.86
H -1.79 -0.08 -0.13

Transition state (Å), 35.9 kcal/mol above it:
C -0.25 -0.68 0.79
C 0.31 -1.98 0.41
O 0.79 -2.36 -0.64
C 0.54 -2.76 1.72
O 0.85 -1.90 2.66
C -0.17 0.46 -0.12
C 0.96 0.68 -0.94
C 1.04 1.80 -1.76
C 0.01 2.73 -1.80
C -1.12 2.53 -1.00
C -1.20 1.41 -0.18
Cl -1.20 -3.65 2.05
H 0.46 -0.92 2.01
H -1.22 -0.80 1.28
H 1.16 -3.65 1.62
H 1.76 -0.04 -0.92
H 1.92 1.94 -2.37
H 0.07 3.59 -2.45
H -1.93 3.23 -1.03
H -2.08 1.26 0.43

Product (Å), at 19.2 kcal/mol:
C -0.18 -0.65 0.68
C 0.66 -1.75 0.68
O 1.58 -2.07 -0.11
C 0.52 -2.68 1.90
O 0.69 -2.01 3.10
C -0.17 0.44 -0.26
C 0.78 0.54 -1.31
C 0.75 1.62 -2.19
C -0.20 2.62 -2.08
C -1.15 2.53 -1.05
C -1.13 1.47 -0.17
Cl -1.13 -3.53 1.91
H 0.46 -1.09 2.91
H -1.00 -0.65 1.40
H 1.22 -3.50 1.83
H 1.51 -0.24 -1.40
H 1.49 1.66 -2.98
H -0.21 3.46 -2.77
H -1.91 3.30 -0.95
H -1.87 1.41 0.61

Bond lengths, start to saddle to product (Å; atoms in order): C1-H13 1.09, 1.43, 2.36; C4-Cl12 2.72, 1.98, 1.85; O5-H13 2.86, 1.24, 0.97